Lowest calculated barriers found (gas phase, electronic energies; products apart; closed-shell steps only; ±3 kJ/mol)

reaction, reaction energy, barrier (kJ/mol)
CP(C)C(O)C#CCO >> CP(C)/C(C=O)=C\CO  -114  236
CP(C)C(O)C#CCO >> CP(C)C=C=C=CO.O  44  300
CP(C)C(O)C#CCO >> CP(C)C1O/C1=C/CO  9  321
CP(C)C(O)C#CCO >> C#CC(O)P(C)C.C=O  86  341
N=C1OCOC1C(=O)O >> NC1=COCO1.O=C=O  29  166
N=C1OCOC1C(=O)O >> N#COCOC=C(O)O  192  240
N=C1OCOC1C(=O)O >> N=C(C=C(O)O)OC=O  -25  321
N=C1OCOC1C(=O)O >> N=C1COCO1.O=C=O  -31  338
CONC(N)(F)CF >> CONC(=N)CF.F  46  130
CONC(N)(F)CF >> CO/N=C(/N)CF.F  15  137
CONC(N)(F)CF >> CO/N=C(\F)CF.N  61  247
CONC(N)(F)CF >> CO/N=C(/F)CF.N  72  256
CC(C)C/C(=N/O)c1ccco1 >> CC(C)C/C(N=O)=C1/CC=CO1  111  179
CC(C)C/C(=N/O)c1ccco1 >> C[C@@H]1C/C(=N/O)[C@@H]2C=C[C@@H](C1)O2  252  403